Calculated reactions (electronic energies, gas phase; machine-learned potential, ±0.03 eV)

BO/C(=N\OCCl)NS

| product | barrier (eV) |
|---|---|
| BO/C(=N\S)NOCCl | 2.07 |
| BO.SN=C=NOCCl | 2.89 |